[1,5] hydrogen shift, calculated barrier and reaction energy (gas phase, electronic energies; closed-shell steps only; from a machine-learned potential)

(barrier, reaction energy; kcal/mol)
CC(=O)/C(=C\CCl)C(=O)CS | C/C(O)=C(/C=C/Cl)C(=O)CS | 29.6 ± 0.8 | 4.6 ± 0.8
C=C(/C(=C\N)[C@H](C)S)[C@H](C)F | C/C(=C(\C=N)[C@H](C)S)[C@H](C)F | 30.9 ± 0.8 | 0.9 ± 0.8
CC(O)=C=C(N)CO | CC([O-])=C=C([NH3+])CO | 31.9 ± 0.6 | 28.0 ± 0.6
C=C=C(F)/N=C\COS | C=C=C(F)/[NH+]=C\CO[S-] | 36.7 ± 0.7 | 29.7 ± 0.6
C=C(/C=C(\C)Cl)OC(C)[SiH2]C | C=C(Cl)/C=C(\C)OC(C)[SiH2]C | 41.3 ± 0.8 | 2.4 ± 0.8
N#COC(=O)N=C=CO | N#CO/C(O)=N/C#CO | 45.8 ± 0.6 | 20.9 ± 0.6
CCC(O)=C=C=C(C)Br | CCC(=O)C#CC(C)Br | 46.0 ± 0.6 | -14.1 ± 0.6
CCN(C)C(=C=C=O)C(C)F | C=[N+](CC)C(=C=C[O-])C(C)F | 57.5 ± 0.8 | 44.1 ± 0.8
CC(=O)C#CCCO | CC(O)=C=C=CCO | 62.8 ± 0.3 | 17.1 ± 0.3
CC/C(C)=C1\CC1N | C/C=C(/C)[C-]1CC1[NH3+] | 72.1 ± 0.6 | 55.5 ± 0.6
C=CCC(=C)/C(C)=C/N | C=CC/C(C)=C(\C)C=N | 73.2 ± 0.6 | -1.5 ± 0.6
CC1=CC[SiH2]C(Cl)C1=O | CC1=C(O)C(Cl)[SiH2]C=C1 | 76.0 ± 2.1 | 8.9 ± 0.6
NC1=NC=NOC1 | N=C1CONC=N1 | 77.0 ± 0.5 | 11.2 ± 0.5
Nc1ccc(N)o1 | N=C1C=CC(N)O1 | 87.3 ± 0.5 | -1.8 ± 0.5
CC1=CN=C2OCC=C12 | Cc1c[nH]c2occc12 | 94.3 ± 0.6 | -8.7 ± 0.6